Calculated reaction energies (electronic energies, gas phase; reactants and products apart; closed-shell steps only)

C=NN(C=O)CCC

| product | reaction energy (kcal/mol) | kind |
|---|---|---|
| C#N.CCC/N=C/O | -1 ± 1 | loss of hydrogen cyanide |
| C=CC.C=N/N=C/O | 30 ± 1 | loss of propene |
| C#N.CCCNC=O | -13 ± 1 | loss of hydrogen cyanide |
| C=[N+](CCC)/N=C\[O-] | 16 ± 1 | [1,2] shift of a group |
| C=NN1CCCC1O | 5 ± 1 |  |
| CC1CNN(C=O)C1 | -5 ± 1 |  |

* * *

C[C@H]1N[C@H](O)CO1

| product | reaction energy (kcal/mol) | kind |
|---|---|---|
| CC(N)OCC=O | 9 ± 1 |  |
| CC1N=CCO1.O | 10 ± 1 | loss of water |
| CC1NC=CO1.O | 18 ± 1 | loss of water |
| C/C=N/C(O)CO | 8 ± 1 |  |
| C=CNC(O)CO | 13 ± 1 |  |

* * *

CN1N2CCNSN12

| product | reaction energy (kcal/mol) | kind |
|---|---|---|
| C[N+]1=NSNCC[N-]1 | -22 ± 1 | ring opening |

* * *

NOC1NC1=O.O=C1NC1O

| product | reaction energy (kcal/mol) | kind |
|---|---|---|
| NO[C@H](N)C(=O)N1C(=O)[C@@H]1O | -49 ± 1 |  |
| NO[C@H]1C(=O)N1C(=O)[C@@H](N)O | -49 ± 1 |  |

* * *

C=N/C(F)=C(/C)CNN

| product | reaction energy (kcal/mol) | kind |
|---|---|---|
| CC1(CNN)CN=C1F | 2 ± 1 | ring closure (ring of 4) |
| C=NC(F)C(=C)C.N=N | 19 ± 1 |  |
| C=C(CNN)/C(F)=N/C | -6 ± 1 | [1,5] hydrogen shift |

* * *

CN1CCN=CC1(C)F

| product | reaction energy (kcal/mol) | kind |
|---|---|---|
| C=N/C=C(/C)F.C=NC | 43 ± 1 | retro-[4+2] cycloaddition |
| C[NH+]1CC=N[CH-]C1(C)F | 50 ± 1 | hydrogen shift |
| C=NCCN/C=C(\C)F | 22 ± 1 |  |
| CN1CCN[C@H]2C[C@]21F | 22 ± 1 |  |

* * *

C=NC(C#CCl)N=C

| product | reaction energy (kcal/mol) | kind |
|---|---|---|
| C#N.C=NC=C=CCl | -6 ± 1 | loss of hydrogen cyanide |
| C#N.C/N=C/C#CCl | -3 ± 1 | loss of hydrogen cyanide |
| C=NC1=NCC(Cl)=C1 | -54 ± 1 |  |
| C=N/C=N/CC#CCl | -7 ± 1 | [1,3] shift of a group |
| C=NC(=C=CCl)N=C | -11 ± 1 | [1,3] hydrogen shift |

* * *

N#CCC(Cl)C=O

| product | reaction energy (kcal/mol) | kind |
|---|---|---|
| N#C/C=C\C(O)Cl | 6 ± 1 |  |
| N#CC/C(Cl)=C\O | 7 ± 1 | [1,3] hydrogen shift |
| O[C@H]1N=C=C[C@H]1Cl | 75 ± 2 |  |
| O=C/N=C1/CC1Cl | 38 ± 1 |  |
| N=C1CC1(Cl)C=O | 38 ± 1 |  |
| N#CC(C=O)CCl | 3 ± 1 |  |
| N=C=CC(Cl)C=O | 25 ± 1 |  |
| C=C=N.O=C=CCl | 55 ± 1 |  |

* * *

CCC1CCCP1C

| product | reaction energy (kcal/mol) | kind |
|---|---|---|
| C.CCC1=PCCC1 | 19 ± 1 | loss of methane |

* * *

CC1=CC=C=C1CF

| product | reaction energy (kcal/mol) | kind |
|---|---|---|
| CC1=CC=C/C1=C/F | -72 ± 2 | [1,3] hydrogen shift |
| C=C1C(C)=CC=C1F | -70 ± 2 | [1,3] shift of a group |
| CC1=CC=C/C1=C\F | -72 ± 2 | [1,3] hydrogen shift |
| C=C1C=CC=C1CF | -70 ± 2 | [1,5] hydrogen shift |

* * *

CO[C@]1(C)CCC=C[C@H]1C

| product | reaction energy (kcal/mol) | kind |
|---|---|---|
| C=C(C)OC.C=C/C=C/C | 36 ± 1 | retro-[4+2] cycloaddition |
| C[C@@H]1C[C@@H]2CC[C@@]1(C)OC2 | -17 ± 1 |  |

* * *

NN1C(=O)COC1(O)O

| product | reaction energy (kcal/mol) | kind |
|---|---|---|
| [NH3+]/N=C(\[O-])COC(=O)O | 8 ± 1 |  |
| NN1C(=O)COC1=O.O | -3 ± 1 | loss of water |
| NN(C(=O)O)C(=O)CO | -5 ± 1 |  |
| N/N=C(\O)COC(=O)O | -2 ± 1 |  |
| N/N=C(\O)OCC(=O)O | 6 ± 1 |  |
| NN1C(O)=COC1(O)O | 26 ± 1 | [1,3] hydrogen shift |